Lowest calculated barriers found (electronic energies, gas phase; relative to separate molecules; closed-shell steps only; from a machine-learned potential, ±0.8 kcal/mol)

C1O[C@@H]2SC[C@H]12.F[C@@H]1O[C@@H]1F

| product | barrier (kcal/mol) | reaction energy (kcal/mol) | kind |
|---|---|---|---|
| [O-][C@H](F)[C@H](F)[O+]1C[C@H]2CS[C@H]21 | 45.8 | 17.1 |  |

* * *

CCCN1SC=C(C)C1C

| product | barrier (kcal/mol) | reaction energy (kcal/mol) | kind |
|---|---|---|---|
| CCCN1[SH+]C=C(C)[C-]1C | 58.5 | 49.0 | hydrogen shift |
| CC/C=N/[C@@H](C)[C@@H](C)C=S | 67.1 | 2.3 |  |
| CCC/N=C(/C)C(C)C=S | 72.6 | 4.2 |  |
| CCCN/C(C)=C(/C)C=S | 73.8 | -9.2 |  |
| C[C@H]1[C@@H](C)N2CCC[C@H]1S2 | 105.6 | -12.4 |  |

* * *

FC[C@@H]1C[C@H]1S.SC1CC=CO1

| product | barrier (kcal/mol) | reaction energy (kcal/mol) | kind |
|---|---|---|---|
| FC[C@@H]1C[C@H]1S[C@@H]1CC[C@H](S)O1 | 38.0 | -22.4 | addition |
| FC[C@@H]1C[C@H]1S[C@H]1CO[C@@H](S)C1 | 51.2 | -20.8 | addition |
| F[C@H]([C@@H]1C[C@H]1S)[C@@H]1CC[C@H](S)O1 | 89.7 | -25.4 | addition |
| FC[C@]1([C@H]2CO[C@@H](S)C2)C[C@H]1S | 96.0 | -22.1 | addition |